Loss of ammonia: 12 computed examples (gas phase, electronic energies; products apart; closed-shell steps only; ±0.6 kcal/mol)

barrier, reaction energy in kcal/mol
C[C@](N)(O)[C@@]1(C)N[C@H]1F | CC(=O)[C@@]1(C)N[C@H]1F.N | 36.8 | +8.5
CNSC(C)(N)O | CNSC(C)=O.N | 38.3 | -0.1
C/C(CN)=C(\O)OCF | C=C(C)C(=O)OCF.N | 48.1 | -12.4
CC(SN)C(=O)OO | CC(=S)C(=O)OO.N | 48.4 | +12.1
NC(CO)NS | N.OC/C=N/S | 51.8 | +12.7
CC/C(O)=C(/S)CPN | CC/C(O)=C(/S)C=P.N | 63.2 | +21.6
CO[C@]1(C)NC(=O)[C@@H](N)[C@@H]1C | COC1(C)NC(=O)C=C1C.N | 69.3 | +10.9
C=CC(C)(N)[SiH3] | C=CC(=C)[SiH3].N | 71.4 | +10.1
CCC(Br)C(=O)C(C)(C)N | C=C(C)C(=O)C(Br)CC.N | 72.4 | +17.4
C[C@H]1NC[C@]1(C)CC(C)(C)N | CC(C)=C[C@@]1(C)CN[C@@H]1C.N | 72.8 | +12.7
CC(N)OCCF | C=COCCF.N | 76.6 | +19.4
CCCC(Cl)(Cl)C(C)N | C=CC(Cl)(Cl)CCC.N | 79.4 | +22.2